Computed reactions, easiest found (electronic energies, gas phase; relative to separate molecules; products apart, ions in contact; closed-shell steps only; from a machine-learned potential)

# C=[O+]CC#N
- C#[O+].C=C=N: Ea = 1.63 ± 0.02 eV; ΔE = 1.47 ± 0.02 eV
- C/[O+]=C/C#N: Ea = 2.13 ± 0.02 eV; ΔE = 0.09 ± 0.02 eV
- C=C=[NH+]C=O: Ea = 2.32 ± 0.02 eV; ΔE = -0.72 ± 0.02 eV
- [C]1C[O+]=CN1: Ea = 2.32 ± 0.02 eV; ΔE = 0.13 ± 0.02 eV
# C#CC(Cl)/C(C)=C/C
- C#C/C=C(/C)C=C.Cl: Ea = 2.21 ± 0.02 eV; ΔE = 0.39 ± 0.02 eV
- C=C[C@]1(C)C(=C)[C@@H]1Cl: Ea = 2.45 ± 0.02 eV; ΔE = 0.20 ± 0.02 eV
- CC1=C(Cl)C=CC1C: Ea = 3.03 ± 0.02 eV; ΔE = -1.65 ± 0.02 eV
# CCNCC(F)(CC)CS
- CCN/C=C(/CC)CS.F: Ea = 2.49 ± 0.03 eV; ΔE = 0.50 ± 0.03 eV
- CCNC/C(=C\S)CC.F: Ea = 2.52 ± 0.03 eV; ΔE = 0.67 ± 0.03 eV
- CCN/C=C(\CC)CS.F: Ea = 2.57 ± 0.03 eV; ΔE = 0.52 ± 0.03 eV
- CC.CCNC/C(F)=C\S: Ea = 3.73 ± 0.03 eV; ΔE = 1.18 ± 0.03 eV
- C.C=NCC(F)(CC)CS: Ea = 3.77 ± 0.09 eV; ΔE = 0.79 ± 0.03 eV
# C[C@H]1C[C@H](S)S1.O=C1CN1CBr
- C[C@H]1C[C@H](SC(=O)N(C)CBr)S1: Ea = 2.08 ± 0.04 eV; ΔE = -2.42 ± 0.04 eV
# CC1=N[C@H](F)[C@H]([SiH3])CN1
- CC1=NCC([SiH3])C=N1.F: Ea = 2.30 ± 0.03 eV; ΔE = 0.71 ± 0.03 eV
- C=C1NC[C@@H]([SiH3])[C@@H](F)N1: Ea = 2.73 ± 0.03 eV; ΔE = 0.45 ± 0.03 eV
- CC1=NC(F)[C-]([SiH3])C[NH2+]1: Ea = 3.13 ± 0.03 eV; ΔE = 2.88 ± 0.03 eV
- C=C1[N-][C@H](F)[C@H]([SiH3])C[NH2+]1: Ea = 3.44 ± 0.03 eV; ΔE = 2.29 ± 0.03 eV
- C.F[C@H]1N=C=NC[C@H]1[SiH3]: Ea = 4.31 ± 0.03 eV; ΔE = 2.48 ± 0.03 eV
- CC(=N)/N=C(/F)C(C)[SiH3]: Ea = 4.42 ± 0.03 eV; ΔE = 0.40 ± 0.03 eV
- C=N/C(C)=N\C(F)C[SiH3]: Ea = 4.49 ± 0.03 eV; ΔE = 1.04 ± 0.03 eV
# C=C(Br)C1CC1=O
- C=CC(=C)Br.[C-]#[O+]: Ea = 1.20 ± 0.02 eV; ΔE = -0.90 ± 0.02 eV
- O=C1CC=C(Br)C1: Ea = 1.72 ± 0.02 eV; ΔE = -1.82 ± 0.02 eV
- C=C(Br)C(=C)C=O: Ea = 3.17 ± 0.02 eV; ΔE = -0.95 ± 0.02 eV
# C=C(N)C#CC(O)F
- CC(N)=C=C1OC1F: Ea = 2.11 ± 0.02 eV; ΔE = 0.92 ± 0.02 eV
- CC(N)=C=C=C(O)F: Ea = 2.81 ± 0.02 eV; ΔE = 0.43 ± 0.02 eV
- CC(=N)C#CC(O)F: Ea = 2.81 ± 0.02 eV; ΔE = -0.13 ± 0.02 eV
- C#CC(=C)N.O=CF: Ea = 3.21 ± 0.02 eV; ΔE = 0.28 ± 0.02 eV
- NC(=C=C=CF)CO: Ea = 3.85 ± 0.03 eV; ΔE = 0.73 ± 0.02 eV
# C[C@@]1(C#N)[Si@@H]2P[C@@]21C
- C[C@H]1[PH]#[Si][C@@]1(C)C#N: Ea = 0.57 ± 0.02 eV; ΔE = 0.12 ± 0.02 eV
- C/C(C#N)=C(\C)[PH]#[SiH]: Ea = 0.82 ± 0.02 eV; ΔE = 0.56 ± 0.03 eV
- CC(=P)/[SiH]=C(/C)C#N: Ea = 1.82 ± 0.03 eV; ΔE = 0.35 ± 0.02 eV